[1,4] shift of a group, calculated (electronic energies, gas phase; closed-shell steps only)

(barrier, reaction energy; kcal/mol)
- [C-]#[N+]CS(C)=O → CSCN=C=O: 28.5 ± 0.4, -46.6 ± 0.4
- O/C=C(\[S-])[SiH2][NH+]1NCC=C1Cl → OC1NC/C=C(/Cl)N[SiH2]C1=S: 35.0 ± 2.1, -47.2 ± 0.8
- CC1CC(=C(N)N=O)C1 → C=C1CC(C)[N+]([O-])=C1N: 42.5 ± 2.1, -34.3 ± 0.6
- CN(C)CC(=O)OO[N+](=O)[O-] → CN(C)CC(=O)O[N+](=O)O[O-]: 48.6 ± 0.8, +48.0 ± 0.8
- CC(=O)OO[N+](=O)[O-] → CC(=O)O[N+](=O)O[O-]: 48.7 ± 0.6, +48.1 ± 0.6
- N#CCC(=O)OO[N+](=O)[O-] → N#CCC(=O)O[N+](=O)O[O-]: 49.1 ± 0.7, +48.7 ± 0.7
- [C-]#[N+]C[N+](=O)[O-] → O=C=NCN=O: 50.9 ± 2.1, -43.8 ± 0.4
- C=C(CCF)[C-]1C2O[S+]12 → FCCC1=C2SOC2C1: 55.4 ± 0.6, +38.8 ± 0.6
- [C-]#[N+]CS(C)(=O)=O → CS(=O)CN=C=O: 62.2 ± 0.5, -21.6 ± 0.5
- [C-]#[N+]CS(C)=O → CC#[N+]CS[O-]: 65.6 ± 2.0, +34.0 ± 2.1
- CC(C)(C)[NH+]=C=NCN → CC(C)=[NH+][C]N(C)CN: 88.5 ± 0.6, +17.9 ± 0.6
- COC(=O)CN=C=[O+]C(C)(C)C → COC(=O)CN(C)[C][O+]=C(C)C: 101.9 ± 0.8, +29.4 ± 0.8